Computed reactions and their energies (electronic energies, gas phase; reactants and products apart; closed-shell steps only; machine-learned potential, ±4 kJ/mol)

product, reaction energy (kJ/mol)

**N=CON=C=S.S=C1CC=NO1**
NC(ON=C=S)Sc1ccno1	-82
N=CON=C=S.Sc1ccno1	-25
N=CONC(=S)n1ccc(=S)o1	-97
N=CON(C=S)Sc1ccno1	-62
**CC/C=C(/C=C/CN)CC**
C.C=CC(/C=C/CN)=C\C	87